Lowest calculated barriers found (electronic energies, gas phase; reactants and products apart; closed-shell steps only)

C=C[C@]1(C)C[C@]1(N)CC
  C/C=C(\C)CC(=N)CC   Ea = 225 ± 3 kJ/mol; reaction energy -64 ± 3 kJ/mol

* * *

CC(=O)CBr.[SiH4]
  CC(CBr)O[SiH3]   Ea = 150 ± 2 kJ/mol; reaction energy -167 ± 2 kJ/mol
  CC(=O)C([SiH3])Br.[H][H]   Ea = 313 ± 2 kJ/mol; reaction energy 19 ± 2 kJ/mol
  O=C(C[SiH3])CBr.[H][H]   Ea = 322 ± 2 kJ/mol; reaction energy 20 ± 2 kJ/mol

* * *

C=CCCBr.NN
  NNCCCCBr   Ea = 216 ± 2 kJ/mol; reaction energy -86 ± 2 kJ/mol

* * *

BO.CBr
  OBCBr.[H][H]   Ea = 182 ± 1 kJ/mol; reaction energy 8 ± 1 kJ/mol
  [OH2+][BH2-]CBr   Ea = 214 ± 1 kJ/mol; reaction energy 57 ± 1 kJ/mol
  C[OH+][BH2-]Br   Ea = 245 ± 1 kJ/mol; reaction energy 13 ± 1 kJ/mol
  C.OBBr   Ea = 256 ± 1 kJ/mol; reaction energy -154 ± 1 kJ/mol
  BOC.Br   Ea = 256 ± 1 kJ/mol; reaction energy 34 ± 1 kJ/mol

* * *

CO.O=C(O)CBr
  COC(O)(O)CBr   Ea = 162 ± 2 kJ/mol; reaction energy -17 ± 2 kJ/mol
  COC(=O)CBr.O   Ea = 164 ± 2 kJ/mol; reaction energy -20 ± 2 kJ/mol
  CBr.COC(=O)O   Ea = 308 ± 2 kJ/mol; reaction energy -43 ± 2 kJ/mol
  OCC(O)(O)CBr   Ea = 335 ± 2 kJ/mol; reaction energy -33 ± 2 kJ/mol

* * *

CP(C)CBr.Cl
  C.CP(Cl)CBr   Ea = 247 ± 2 kJ/mol; reaction energy -52 ± 2 kJ/mol
  CBr.CP(C)Cl   Ea = 249 ± 2 kJ/mol; reaction energy -45 ± 2 kJ/mol